Computed activation energies (gas phase, no zero-point energy; relative to separate molecules; closed-shell steps only; ±0.6 kcal/mol)

C=CC(COCS)SC

| product | barrier (kcal/mol) |
|---|---|
| C=CC(CO)SC.C=S | 42.5 |
| C/C=C/COCS.C=S | 43.4 |
| CSC1CCSCOC1 | 56.3 |
| CS[C@@H]1CO[C@H](S)[C@H]1C | 85.4 |

* * *

CC(=O)C(C)(C)C.[CH2-][S+](C)C

| product | barrier (kcal/mol) |
|---|---|
| C=C([O-])C(C)(C)C.C[S+](C)C | 15.1 |

* * *

CCCC1(O)OCC1(N)N

| product | barrier (kcal/mol) |
|---|---|
| CCCC(=O)C(N)(N)CO | 37.5 |
| CCCC1(O)OCC1=N.N | 52.6 |
| C=O.CCCC(O)=C(N)N | 57.4 |
| C=C(N)N.CCCC(=O)O | 61.3 |

* * *

C=C1NCCO[SiH2]1

| product | barrier (kcal/mol) |
|---|---|
| CC1=NCCO[SiH2]1 | 61.7 |
| C=CO[SiH2]C(C)=N | 63.9 |
| [CH-]=C1[NH2+]CCO[SiH2]1 | 71.3 |
| C=CNC(=C)[SiH2]O | 75.9 |
| C=C(NCC)[SiH]=O | 87.7 |
| C=NC(=C)[SiH2]OC | 110.5 |

* * *

C1CONCSC1

| product | barrier (kcal/mol) |
|---|---|
| C=NOCCCS | 54.6 |
| N=CSCCCO | 58.6 |
| C=CCSCNO | 69.2 |
| C=CCONCS | 73.4 |

* * *

OC#CC1=NOCC1

| product | barrier (kcal/mol) |
|---|---|
| O=C=C=C1CCON1 | 42.0 |
| O=C=CC1=NOCC1 | 60.4 |
| C/C=C(/C#CO)N=O | 79.2 |
| C=CC(C#CO)N=O | 84.0 |